Retro-[2+2] cycloaddition, calculated barrier and reaction energy (gas phase, no zero-point energy; products apart; closed-shell steps only; from a machine-learned potential)

(barrier, reaction energy; kJ/mol)
[O+]#C[C@H]1C[C@H](Cl)[SiH-]1 | C=CCl.[O+]#CC=[SiH-] | 91 ± 3 | 33 ± 2
C=C(C)C1COP1C | C=CC(=C)C.CP=O | 169 ± 2 | 45 ± 2
OCCCC1(C#CF)CON1 | C=O.N=C(C#CF)CCCO | 226 ± 9 | -123 ± 3
C=C(C)[C@H]1[C@@H](CC)OP1F | C=C(C)/C=P\F.CCC=O | 236 ± 3 | 131 ± 3
O[C@H]1OC[C@@H]1CCl | C=O.O/C=C/CCl | 246 ± 2 | 68 ± 2
CC1CC(N(C)[SiH3])=N1 | C=CC.CN([SiH3])C#N | 310 ± 2 | 58 ± 2